Loss of ethane, calculated (gas phase, no zero-point energy; products apart; closed-shell steps only; machine-learned potential)

barrier, reaction energy in kcal/mol
- CCC/C=C(\C)CO → C=CC(=C)CO.CC: 75.6 ± 2.0, 21.9 ± 0.3
- CCC(O)(COC)N(C)C → CC.COCC(=O)N(C)C: 79.8 ± 0.7, -2.9 ± 0.7
- CC[C@@H](S)[C@H](Cl)CN → CC.NCC(Cl)C=S: 82.5 ± 0.6, 24.4 ± 0.6
- CCOC → C=O.CC: 88.4 ± 2.0, 9.0 ± 0.2
- CCC(O)(Cl)C/C(N)=C/OC → CC.CO/C=C(\N)CC(=O)Cl: 90.4 ± 0.8, 11.1 ± 0.8
- CCC(O)/C(C)=C/F → C/C(C=O)=C\F.CC: 95.0 ± 0.6, 10.3 ± 0.6